Calculated reaction path (gas phase, electronic energies; ±0.02 eV)

C=C/C=N\C=C/C → CC1C=NC=CC1 (ring closure (ring of 6))

16
reactant, positions in Å
C 1.149 1.195 -2.016
C 1.869 1.250 -0.891
C 1.353 1.043 0.473
N 0.455 0.231 0.898
C -0.112 -0.723 0.049
C -1.271 -1.325 0.354
C -2.105 -1.023 1.553
H 1.604 1.412 -2.972
H 0.094 0.965 -2.005
H 2.911 1.542 -0.948
H 1.805 1.678 1.232
H 0.426 -1.005 -0.851
H -1.633 -2.077 -0.337
H -1.577 -0.359 2.231
H -3.043 -0.545 1.262
H -2.367 -1.942 2.079

16
transition state, 1.29 eV above the reactant
C -1.332 -0.685 0.003
C -0.601 -1.189 1.081
C 0.670 -0.774 1.512
N 1.112 0.483 1.422
C 0.486 1.352 0.635
C -0.072 1.072 -0.608
C 0.713 0.272 -1.621
H -1.004 -0.842 -1.006
H -2.414 -0.673 0.101
H -1.140 -1.778 1.819
H 1.197 -1.386 2.234
H 0.371 2.348 1.054
H -0.668 1.872 -1.038
H 0.079 -0.093 -2.429
H 1.217 -0.575 -1.163
H 1.470 0.916 -2.068

16
product, -0.91 eV relative to the reactant
C -1.199 -0.372 -0.022
C -0.469 -1.235 0.963
C 0.521 -0.713 1.694
N 0.893 0.651 1.641
C 0.499 1.315 0.622
C -0.278 0.734 -0.534
C 0.704 0.225 -1.591
H -1.562 -0.966 -0.862
H -2.081 0.063 0.460
H -0.763 -2.265 1.107
H 1.068 -1.296 2.420
H 0.784 2.363 0.575
H -0.879 1.530 -0.977
H 0.162 -0.146 -2.461
H 1.310 -0.587 -1.190
H 1.373 1.019 -1.921

Changing bonds at start, saddle and product (Å; atoms numbered as listed): C1-C6 4.22, 2.25, 1.53